Retro-[4+2] cycloaddition, calculated reaction energy and barrier (gas phase, no zero-point energy; products apart; closed-shell steps only; machine-learned potential)

(reaction energy, barrier; eV)
C=C1CN=C(C)CO1 → C=C=O.C=NC(=C)C: +1.19 ± 0.02, 2.51 ± 0.03
CC1(C)COC=C(F)O1 → C=C(C)C.O=CC(=O)F: +0.17 ± 0.03, 1.92 ± 0.03
O=c1cc[nH][nH]c1=O → N=C=O.N=CC=C=O: +0.10 ± 0.02, 2.81 ± 0.03
CCC1(Cl)CCC(C)=C=N1 → C=C.CC#C/N=C(\Cl)CC: +0.93 ± 0.03, 2.05 ± 0.03
C=C1OC(CC)=NC(Cl)O1 → C=C=O.CCC(=O)/N=C\Cl: +0.64 ± 0.03, 1.54 ± 0.03
S=C1OC=C2CCC2O1 → O=C=S.O=CC1=CCC1: -0.79 ± 0.03, 1.26 ± 0.03
NC1=C=CC(C(Cl)=C=O)=NO1 → C#CC(N)=O.N#CC(Cl)=C=O: -1.53 ± 0.03, 0.47 ± 0.04
C=C1OC(CC)=NC(Cl)O1 → C=C=O.CCC(=O)/N=C/Cl: +0.74 ± 0.03, 1.54 ± 0.03
CCC1=NCCCC1=O → C=C.C=NC(=C=O)CC: +2.56 ± 0.03, 3.22 ± 0.03
CCC1(C)OCC=C(C)O1 → C=CC(C)=O.CCC(C)=O: +0.46 ± 0.02, 1.46 ± 0.02
CC1=COC(CN)=NN1 → CC(=N)C=O.N#CCN: -0.31 ± 0.03, 1.72 ± 0.03
CC1(Cl)C=C(Cl)SCN1 → C/C(Cl)=C\C(=S)Cl.C=N: +1.60 ± 0.03, 1.89 ± 0.03